Calculated reactions and barriers (electronic energies, gas phase; relative to separate molecules; closed-shell steps only; ±0.8 kcal/mol)

CP(Br)C[CH:2]=[CH2:1].C[CH:3]1OC[N:4]1C → CP(Br)C[C@@H:2]1[CH2:1][N:4](C)CO[C@@H:3]1C (two become one): broken C3-N4; formed C1-N4, C2-C3; barrier 74.8 kcal/mol   ΔE = -45.5 kcal/mol

CC1O[CH2:3]N1C.CP(Br)C[CH:2]=[CH2:1] → C[C@H]1O[C@@H:3]([C@@H:2](CP(C)Br)[CH3:1])N1C (addition): broken C3-H4; formed C1-H4, C2-C3; barrier 89.6 kcal/mol   ΔE = -31.6 kcal/mol

CN1COC1[CH3:3].CP(Br)C[CH:2]=[CH2:1] → CN1COC1[CH2:3][CH2:1][CH2:2]CP(C)Br (addition): broken C3-H4; formed C1-C3, C2-H4; barrier 92.6 kcal/mol   ΔE = -22.5 kcal/mol